Easiest reactions found, calculated (electronic energies, gas phase; products apart; closed-shell steps only; from a machine-learned potential)

**C=C(C)C1CCCC1(C)C**
* C=C(C)CCCC=C(C)C, Ea = 240 ± 2 kJ/mol; ΔE 55 ± 2 kJ/mol
* C[C@@H]1CC[C@@]2(C)CCC[C@@H]12, Ea = 337 ± 2 kJ/mol; ΔE -75 ± 2 kJ/mol

* * *

**C[C@@H]1[C@H](Br)[C@]1(N)Br**
* Br.C[C@H]1C(=N)[C@H]1Br, Ea = 164 ± 2 kJ/mol; ΔE 121 ± 2 kJ/mol
* CC(Br)/C(N)=C\Br, Ea = 190 ± 9 kJ/mol; ΔE -49 ± 2 kJ/mol
* CC(CBr)C(=N)Br, Ea = 235 ± 9 kJ/mol; ΔE -76 ± 2 kJ/mol
* CCC(Br)C(=N)Br, Ea = 373 ± 2 kJ/mol; ΔE -67 ± 2 kJ/mol

* * *

**CC#CC(F)(C=C=O)CO**
* CC#CC1=CC(=O)OC1.F, Ea = 110 ± 3 kJ/mol; ΔE -107 ± 3 kJ/mol
* CC#CC1(F)COC(=O)C1, Ea = 202 ± 3 kJ/mol; ΔE -127 ± 3 kJ/mol
* C=O.CC=C=C(F)C=C=O, Ea = 216 ± 3 kJ/mol; ΔE 101 ± 3 kJ/mol
* C=C=C=C(C=C=O)CO.F, Ea = 263 ± 3 kJ/mol; ΔE 78 ± 3 kJ/mol
* C#COC(C)=C=C(F)CO, Ea = 265 ± 3 kJ/mol; ΔE 186 ± 3 kJ/mol
* C[C@@H]1OC[C@]2(F)[C@H]3C(=O)[C@]132, Ea = 308 ± 3 kJ/mol; ΔE 4 ± 3 kJ/mol
* C=C=C1[C@@H](C=O)[C@]1(F)CO, Ea = 313 ± 3 kJ/mol; ΔE 87 ± 3 kJ/mol
* CC1=CC(F)(C=C=O)CO1, Ea = 331 ± 3 kJ/mol; ΔE -116 ± 3 kJ/mol